Ring closure (ring of 6): 4 computed examples (electronic energies, gas phase; closed-shell steps only; ±0.7 kcal/mol)

reaction energy in kcal/mol
CC(Br)O/C(C#CCl)=C/ON | CC(Br)OC1=CO[NH2+]C(Cl)=[C-]1 | 25.2
C#CN=C=C=C=O | O=C1C#CN=C=C1 | 65.8
C/C(C#CCl)=N/SNCO | CC1=C=C(Cl)[NH+](CO)S[N-]1 | 27.2
C=C/C(=N\C(C)=O)NCO | CC1=NC(NCO)=CCO1 | 6.6